Computed activation energies (gas phase, electronic energies; relative to separate molecules; closed-shell steps only; machine-learned potential)

CNC1CCC1=S
  C=C(S)C/C=N/C   barrier 49 ± 1 kcal/mol
  C=N.SC1=CCC1   barrier 53 ± 1 kcal/mol
  CNC1CC=C1S   barrier 57 ± 1 kcal/mol
  C[N+]1=CCCC1[S-]   barrier 58 ± 1 kcal/mol
  CN.S=C1C=CC1   barrier 68 ± 1 kcal/mol

* * *

NC1=C=NCCC1=O
  N#CC1(N)CCC1=O   barrier 27 ± 2 kcal/mol
  N=C1C=NCCC1=O   barrier 40 ± 1 kcal/mol
  C=C=O.C=NC#CN   barrier 62 ± 1 kcal/mol
  C=C/C(O)=C(/N)C#N   barrier 69 ± 1 kcal/mol

* * *

CC1([BH2-][N+]23CN2N=C(Br)C3=S)CC1S
  C[C@]1(BN2CN=NC(Br)=C2S)C[C@@H]1S   barrier 14 ± 2 kcal/mol

* * *

OC1=C(F)NC(SS)O1
  [O-]/C(O)=C(F)\[NH+]=C/SS   barrier 20 ± 1 kcal/mol
  O[C@]1(S)O[C@@H]([S-])[NH+]=C1F   barrier 43 ± 2 kcal/mol
  O=C=C(F)NC(O)SS   barrier 56 ± 1 kcal/mol

* * *

CC1(S)C=NCCN=N1
  CC1=NN=CCN=C1.S   barrier 49 ± 1 kcal/mol
  C[C@]1(S)[C@@H]2N=CCNN21   barrier 57 ± 1 kcal/mol
  CC1=NN(S)CCN=C1   barrier 58 ± 1 kcal/mol
  CC12C=NCCNN1S2   barrier 67 ± 2 kcal/mol

* * *

C=C(N)N1[C@H](C)CC(=O)[C@H]1O
  C/C(N)=N/C(C)CC(=O)C=O   barrier 25 ± 1 kcal/mol
  C/C(N)=N\C(C)CC(=O)C=O   barrier 29 ± 1 kcal/mol
  C=C(N)NC(C)CC(=O)C=O   barrier 47 ± 1 kcal/mol
  C=CCC(=O)C(O)/N=C(/C)N   barrier 50 ± 1 kcal/mol
  CC(=N)N1[C@H](C)CC(=O)[C@H]1O   barrier 57 ± 1 kcal/mol
  C=CCC(=O)C(O)NC(=C)N   barrier 79 ± 1 kcal/mol

* * *

O=C1CCC(Br)=N1
  OC1=CCC(Br)=N1   barrier 77 ± 1 kcal/mol
  N=C(Br)CC=C=O   barrier 80 ± 1 kcal/mol
  C=CC(Br)N=C=O   barrier 81 ± 1 kcal/mol
  O=C1CC=C(Br)N1   barrier 83 ± 1 kcal/mol
  C/C=C(/Br)N=C=O   barrier 92 ± 1 kcal/mol
  OC1=NC(Br)=CC1   barrier 100 ± 1 kcal/mol

* * *

BrC1N=NS1.C#CC#CC
  C=C(C#CC)N1N=C(Br)S1   barrier 34 ± 1 kcal/mol
  CC#C/C=C/N1N=C(Br)S1   barrier 38 ± 1 kcal/mol
  C#CC(=C=C)N1NC(Br)S1   barrier 39 ± 1 kcal/mol

* * *

NO[C@]1(C2(F)CNC2)O[C@H]1N
  N=CC(O)(ON)C1(F)CNC1   barrier 62 ± 1 kcal/mol
  F.NO[C@]1(C2=CNC2)O[C@H]1N   barrier 63 ± 1 kcal/mol

* * *

OC1(CC=S)CCCN1
  NCCCC(=O)CC=S   barrier 35 ± 1 kcal/mol
  O.S=C/C=C1\CCCN1   barrier 49 ± 1 kcal/mol
  O.S=CCC1=NCCC1   barrier 51 ± 1 kcal/mol
  OC1(/C=C\[S-])CCC[NH2+]1   barrier 52 ± 1 kcal/mol
  C1CNC2(C1)CCSO2   barrier 77 ± 1 kcal/mol
  CCC/N=C(/O)CC=S   barrier 102 ± 1 kcal/mol

* * *

C=CC1CC1=N.C[C@]1(N)P[C@@H]1N
  C[C@@H]([C@@H]1CC1=N)P1[C@H](N)[C@@]1(C)N   barrier 46 ± 1 kcal/mol

* * *

C[C@]1(CCl)C=C[C@H]1F
  C/C(=C/C=C/F)CCl   barrier 31 ± 1 kcal/mol
  C/C(=C\C=C/F)CCl   barrier 48 ± 1 kcal/mol
  C[C@]1(Cl)CC=C[C@H]1F   barrier 62 ± 1 kcal/mol
  F[C@@H]1C[C@H]2C[C@]21CCl   barrier 83 ± 1 kcal/mol